Calculated reactions, lowest barriers found (gas phase, no zero-point energy; reactants and products apart)

Start: CN1NC(C)(N)C1=S

| product | barrier (eV) | reaction energy (eV) | kind |
|---|---|---|---|
| CC(=N)N.CN=C=S | 1.88 ± 0.09 | -0.98 ± 0.02 | retro-[2+2] cycloaddition |
| C[NH+]1NC2(C)NC12[S-] | 2.89 ± 0.03 | 1.93 ± 0.02 |  |
| CN1N2[C@]1(S)[C@@]2(C)N | 3.09 ± 0.02 | 1.63 ± 0.02 |  |
| C=NC(=S)C(C)(N)N | 3.18 ± 0.02 | -0.61 ± 0.02 |  |

---

Start: C1=CCC=C1.CN

| product | barrier (eV) | reaction energy (eV) | kind |
|---|---|---|---|
| CNC1C=CCC1 | 1.76 ± 0.02 | -0.61 ± 0.02 | addition |
| NCC1C=CCC1 | 2.21 ± 0.09 | -0.88 ± 0.02 | addition |

---

Start: BO.CS/C=C/C=O

| product | barrier (eV) | reaction energy (eV) | kind |
|---|---|---|---|
| CSCC(BO)C=O | 0.83 ± 0.03 | -1.18 ± 0.02 | addition |
| C/[S+]=C/C=[BH-]/O.C=O | 1.84 ± 0.03 | 0.01 ± 0.02 |  |
| BOC(CC=O)SC | 2.18 ± 0.03 | -0.35 ± 0.02 | addition |
| BOC(C=O)CSC | 3.07 ± 0.02 | -0.21 ± 0.02 | addition |
| CSC(BO)CC=O | 3.26 ± 0.02 | -1.18 ± 0.02 | addition |